Calculated reaction path (electronic energies, gas phase; machine-learned potential, ±0.7 kcal/mol)

C[C@@H](F)[C@@](C)(S)/C=C/S → C/C(=C/C(S)S)C(C)F ([1,3] shift of a group)

Reactant (Å):
C 0.257 2.027 -0.452
C -0.089 1.106 0.696
F -1.467 1.159 0.863
C 0.349 -0.355 0.500
C 1.872 -0.421 0.421
S -0.230 -1.365 1.917
C -0.256 -0.958 -0.746
C -1.549 -1.258 -0.885
S -2.183 -1.978 -2.354
H -0.149 3.015 -0.245
H 1.334 2.120 -0.574
H -0.178 1.656 -1.377
H 0.352 1.471 1.629
H 2.327 0.040 1.297
H 2.239 0.088 -0.471
H 2.189 -1.461 0.382
H 0.327 -0.608 2.872
H 0.424 -1.132 -1.573
H -2.253 -1.093 -0.082
H -3.474 -1.806 -2.059

Transition state (Å), 45.6 kcal/mol above it:
C 0.344 2.419 -0.383
C -0.071 1.228 0.465
F -1.457 1.218 0.490
C 0.503 -0.054 -0.077
C 2.003 -0.068 -0.131
S -0.433 -1.684 1.865
C -0.193 -1.039 -0.752
C -1.540 -1.336 -0.565
S -2.234 -2.671 -1.409
H -0.137 3.313 0.010
H 1.421 2.563 -0.354
H 0.031 2.273 -1.415
H 0.263 1.357 1.494
H 2.428 0.403 0.754
H 2.361 0.483 -1.005
H 2.372 -1.088 -0.189
H -0.557 -2.058 3.160
H 0.404 -1.785 -1.265
H -2.200 -0.676 -0.033
H -3.464 -2.552 -0.899

Product (Å), at 0.8 kcal/mol:
C -0.352 1.966 -0.909
C 0.255 1.443 0.374
F -0.747 1.378 1.343
C 0.930 0.107 0.186
C 2.405 0.200 -0.067
S -1.353 -2.558 1.658
C 0.303 -1.073 0.176
C -1.166 -1.317 0.342
S -1.778 -1.859 -1.289
H -0.814 2.936 -0.737
H 0.423 2.076 -1.666
H -1.099 1.267 -1.282
H 0.989 2.151 0.760
H 2.919 0.615 0.802
H 2.611 0.865 -0.909
H 2.830 -0.774 -0.293
H -2.677 -2.704 1.542
H 0.892 -1.969 0.004
H -1.688 -0.416 0.632
H -3.040 -2.089 -0.907

Bond lengths, start to saddle to product (Å; atoms in order): C4–S6 1.83, 2.70, 3.80; S6–C8 3.10, 2.69, 1.82


CCN1SCNCC1Br → CC/N=C/CNCSBr

Reactant (Å):
C -1.286 2.535 -0.041
C -1.490 1.130 0.509
N -0.498 0.132 0.112
S -0.335 -0.054 -1.590
C 0.368 -1.703 -1.492
N 1.594 -1.648 -0.723
C 1.341 -1.352 0.674
C 0.681 0.006 0.865
Br 2.088 1.433 0.539
H -0.342 2.961 0.286
H -1.302 2.532 -1.131
H -2.100 3.174 0.302
H -2.461 0.748 0.189
H -1.487 1.147 1.600
H -0.391 -2.367 -1.062
H 0.584 -2.004 -2.516
H 2.100 -2.519 -0.806
H 0.651 -2.077 1.135
H 2.283 -1.369 1.219
H 0.448 0.158 1.915

Transition state (Å), 54.0 kcal/mol above it:
C -1.502 2.398 0.057
C -1.211 1.144 0.855
N -0.132 0.289 0.327
S 0.717 0.574 -1.742
C 0.478 -1.217 -1.658
N 1.492 -1.820 -0.812
C 1.290 -1.690 0.623
C 0.335 -0.629 1.062
Br 1.886 2.355 -0.242
H -0.691 3.114 0.128
H -1.664 2.162 -0.992
H -2.411 2.848 0.456
H -2.102 0.513 0.858
H -0.969 1.389 1.891
H -0.552 -1.474 -1.389
H 0.672 -1.531 -2.687
H 1.621 -2.791 -1.053
H 0.918 -2.618 1.075
H 2.245 -1.473 1.115
H 0.028 -0.684 2.111

Product (Å), at 2.5 kcal/mol:
C -2.246 1.512 0.554
C -1.701 0.488 1.535
N -0.986 -0.548 0.805
S 2.186 0.908 -2.742
C 1.267 -0.352 -1.844
N 1.967 -0.847 -0.686
C 1.103 -1.604 0.218
C 0.265 -0.630 0.992
Br 2.171 2.517 -1.270
H -1.429 2.037 0.060
H -2.845 1.018 -0.209
H -2.867 2.246 1.065
H -2.527 0.006 2.060
H -1.060 0.971 2.281
H 0.307 0.057 -1.536
H 1.076 -1.108 -2.620
H 2.777 -1.383 -0.961
H 0.441 -2.311 -0.291
H 1.745 -2.158 0.902
H 0.803 0.041 1.672

Bond lengths, start to saddle to product (Å; atoms in order): N3–S4 1.72, 2.25, 4.98; C8–Br9 2.03, 3.61, 4.32; S4–Br9 3.55, 2.61, 2.18


C=CC(C)(C(C)=S)N(C)C → C/C=C(\C)C(C)=S.C=NC

Reactant (Å):
C -1.107 -2.411 -0.775
C -0.288 -1.590 -0.122
C -0.391 -0.078 -0.068
C -1.275 0.470 -1.183
C -0.958 0.227 1.335
C -0.072 -0.129 2.493
S -2.443 0.837 1.572
N 0.990 0.452 -0.104
C 1.060 1.894 0.077
C 1.727 0.075 -1.300
H -0.959 -3.480 -0.729
H -1.940 -2.053 -1.363
H 0.533 -2.001 0.456
H -1.340 1.554 -1.125
H -2.288 0.089 -1.104
H -0.867 0.184 -2.152
H 0.925 0.286 2.355
H 0.045 -1.213 2.540
H -0.513 0.217 3.422
H 0.677 2.457 -0.784
H 0.497 2.197 0.958
H 2.103 2.174 0.224
H 1.362 0.575 -2.208
H 1.677 -0.999 -1.454
H 2.771 0.355 -1.162

Transition state (Å), 49.7 kcal/mol above it:
C -0.177 -1.840 -1.456
C -0.469 -1.503 -0.138
C -0.964 -0.254 0.211
C -1.617 0.594 -0.842
C -1.046 0.121 1.621
C -0.344 -0.749 2.626
S -1.833 1.471 2.124
N 1.360 0.652 0.024
C 0.993 2.033 -0.215
C 1.863 0.016 -1.072
H 0.287 -2.793 -1.672
H -0.693 -1.367 -2.278
H -0.055 -2.131 0.637
H -1.854 1.579 -0.458
H -2.547 0.128 -1.172
H -0.974 0.701 -1.715
H 0.713 -0.816 2.366
H -0.762 -1.757 2.632
H -0.449 -0.323 3.617
H 0.702 2.236 -1.253
H 0.193 2.342 0.458
H 1.866 2.648 0.015
H 1.019 -0.820 -1.457
H 2.653 -0.697 -0.840
H 2.064 0.620 -1.961

Product (Å), at 1.9 kcal/mol:
C -0.283 -1.722 -1.742
C -0.516 -1.167 -0.377
C -1.374 -0.190 -0.015
C -2.271 0.525 -0.981
C -1.426 0.219 1.400
C -0.535 -0.475 2.396
S -2.416 1.423 1.900
N 2.295 0.514 0.421
C 1.752 1.854 0.304
C 2.804 0.011 -0.624
H -0.467 -2.798 -1.742
H -0.904 -1.271 -2.508
H 0.099 -1.611 0.394
H -2.107 1.600 -0.925
H -3.318 0.361 -0.726
H -2.107 0.197 -2.003
H 0.514 -0.348 2.122
H -0.745 -1.545 2.422
H -0.702 -0.058 3.383
H 1.849 2.267 -0.707
H 0.699 1.834 0.583
H 2.262 2.504 1.011
H 0.764 -1.585 -2.024
H 3.222 -0.988 -0.581
H 2.842 0.542 -1.580

Bond lengths, start to saddle to product (Å; atoms in order): C3–N8 1.48, 2.50, 3.76; C10–H23 1.10, 1.25, 2.94; C1–H23 4.13, 1.57, 1.09